[3,3] sigmatropic shift, calculated (electronic energies, gas phase; closed-shell steps only; ±0.7 kcal/mol)

(reaction energy, barrier; kcal/mol)
O=CCN=C=CNO | C=COC(C#N)NO | -14.6 | 26.9
C=CC(O)(C#CC)OC=S | C=CC(O)=C=C(C)SC=O | -14.8 | 28.2
C=C(N)NCC(=S)CC | C=C(CC)SCC(=N)N | -11.4 | 29.2
C/C=C/OC1(C#N)C=CN1 | C[C@@H](C=O)[C@@H]1C=C(C#N)N1 | -20.9 | 35.7
C#CN/C(=C/O)C(=O)F | N=C=COC(F)=C=CO | 44.1 | 76.8
C=[N+](COc1ccccc1)[B-](F)(F)F | C=[N+](CC1C=CC=CC1=O)[B-](F)(F)F | 10.2 | 33.7
CC(F)(N=O)OC(=S)OC=N | C/C(F)=N/OSC(=O)OC=N | -17.3 | 31.6
CC1(F)SN=NC=NC1=C=O | C/C(F)=C1/N=CN(N=S)C1=O | -27.7 | 32.6
C#CCC/N=C/C | C=C=CC(C)N=C | 3.3 | 35.1
CC1(F)SN=NC=NC1=C=O | C/C(F)=C1\N=CN(N=S)C1=O | -26.8 | 29.4
C=C=CO/C=C/OCF | C#CCC(C=O)OCF | -20.7 | 31.9
C=CNCC(=C)C | C=C(C)CCC=N | -6.7 | 37.2